Calculated reaction energies (gas phase, electronic energies; relative to separate molecules; products apart, ions in contact; closed-shell steps only; from a machine-learned potential)

Start: C[C@H]1CP(C)[C@@H](O)N1

| product | reaction energy (kJ/mol) |
|---|---|
| CC(N)CP(C)C=O | +27 ± 2 |
| CC1CP(C)C=N1.O | +28 ± 2 |
| C/C=C/P(C)C(N)O | +52 ± 2 |
| C=CCP(C)C(N)O | +62 ± 2 |
| CPCC(C)/N=C/O | +22 ± 2 |

Start: CC[C@]1(C)OCNC[C@H]1Cl

| product | reaction energy (kJ/mol) |
|---|---|
| CCC1(C)C=CNCO1.Cl | +71 ± 3 |
| CCC1(C)OC[NH2+]C[C-]1Cl | +295 ± 3 |
| CCC1(C)CCN=CO1.Cl | +19 ± 3 |
| CC[C@@H](C)[C@H](Cl)CNC=O | -54 ± 3 |
| CC.CC1=C(Cl)CNCO1 | +85 ± 3 |

Start: C=C[C@H]1[C@@H](C)[C@@H](Br)CN1C

| product | reaction energy (kJ/mol) |
|---|---|
| C=NC[C@H](Br)[C@H](C)/C=C/C | +20 ± 3 |
| C=CC1C(C)=CC[NH+]1C.[Br-] | +62 ± 3 |
| CN1C[C@H](Br)[C@@H]2CCC[C@@H]21 | -68 ± 3 |

Start: C=CC[C@](C)(NO)[C@H](C)NC

| product | reaction energy (kJ/mol) |
|---|---|
| C[C@@H]1C[C@](C)(NO)[C@H](C)N1C | -80 ± 3 |
| C=C(NO)C(C)NC.C=CC | +91 ± 3 |
| C.C=CCC(C)(/C=N/C)NO | +46 ± 3 |

Start: CC(=O)c1nnc[nH]1.CP1NC1C#N

| product | reaction energy (kJ/mol) |
|---|---|
| CC(=O)c1ncnn1C(=N)C1NP1C | -38 ± 4 |
| CC(=O)[C@]12N=N[C@H](N=C1[C@H]1NP1C)N2 | +110 ± 4 |

Start: CN(COCCN)C(=N)CN

| product | reaction energy (kJ/mol) |
|---|---|
| CNCOCCN.N#CCN | +54 ± 3 |
| CCN.CN(C=O)C(=N)CN | -41 ± 3 |
| C=N.[CH2-][OH+]CN(C)C(=N)CN | +408 ± 3 |

Start: BrC1C=CCCO1

| product | reaction energy (kJ/mol) |
|---|---|
| BrC1C=COCC1 | -8 ± 2 |
| Br.C1=CCOC=C1 | +84 ± 2 |
| C=C/C=C/Br.C=O | +147 ± 2 |
| O=C/C=C\CCBr | +20 ± 2 |
| C=C/C=C\C(O)Br | +50 ± 2 |

Start: C=C(C=S)[C@@]1(C)[C@@H](C)[C@H]1F

| product | reaction energy (kJ/mol) |
|---|---|
| C=CC(F)/C(C)=C(\C)C=S | -31 ± 3 |
| C=C(C=S)C(=C)C(C)CF | -29 ± 3 |